Isomers, calculated energies in kJ/mol (gas phase, no zero-point energy; best shapes found)

CC(=O)/C=C/CC=O < CC(=O)/C=C/C=C/O < C=C/C=C(/C)OC=O < C=C(O)/C=C/CC=O < CC1=CC(CC=O)O1
0, 4 ± 1, 5 ± 1, 40 ± 1, 101 ± 1

---

CC(=O)O/C=C/CC=O < CC(=O)O/C=C/C=C/O < C=C(O)O/C=C/CC=O
0, 14 ± 2, 110 ± 2

---

CC(=O)COCOCCO < O=CCCOCOCCO < OC/C=C/OCOCCO < OC/C=C\OCOCCO < OCCOCOCC1CO1
0, 19 ± 2, 65 ± 2, 81 ± 2, 123 ± 2

---

CO[C@@]12OCC[C@]1(F)S[C@H]2C < CO[C@@]1([C@H](C)S)OCC=C1F < CO/C(=C(\F)CC=O)C(C)S < COC(/C(F)=C\CO)=C(\C)S
0, 39 ± 3, 68 ± 3, 101 ± 3

---

O=C(Br)C[N+](=O)[O-] < O=C(Br)/C=[N+](/[O-])O < C=[N+]([O-])OC(=O)Br
0, 23 ± 2, 60 ± 2

---

CC[C@@H]1C[C@@H](C=O)C(=O)N1 < CCC1C=C(C(N)=O)CO1 < CC[C@@H]1C[C@@H](C=O)C(=N)O1 < CC/C=C\C(C=O)C(N)=O < CC/C=C\C(C=O)=C(\N)O < CC/C=C\C(C=O)C(=N)O < CC/C=C\[C@@H]1C(=N)O[C@H]1O
0, 58 ± 3, 65 ± 3, 66 ± 3, 82 ± 3, 118 ± 3, 169 ± 3

---

CC(F)(Cl)C(=O)CO < O=C(CO)C(F)CCl < O/C=C(/O)C(F)CCl < OC/C(O)=C(\F)CCl < O[C@@]1([C@@H](F)CCl)CO1
0, 13 ± 2, 60 ± 2, 62 ± 2, 91 ± 2

---

CC(=O)/C=C/C(C=O)C(C)=O < CC(=O)/C=C/C(C=O)CC=O < CC(=O)/C=C/C(C=O)=C\CO < CC(=O)/C=C/[C@@H](C=O)[C@H]1CO1 < C/C(O)=C/[C@H]1[C@@H](C=O)[C@]12CO2 < C/C(O)=C/[C@H]1C(=O)[C@H]1[C@H]1CO1
0, 15 ± 2, 40 ± 2, 114 ± 2, 196 ± 2, 223 ± 2

---

O=C1N=NP2CNC1C2 < C1=C2N=NP(C1)CNO2 < O=NCP1CC=C=NN1
0, 305 ± 3, 334 ± 3

---

COCC(/C=C/C=O)ON=O < COC/C=C/C(C=O)[N+](=O)[O-] < COC/C=C/C(C=O)=[N+](\[O-])O < COC/C=C/C(C=O)ON=O < COC/C=C/C=[N+](/[O-])OC=O
0, 18 ± 3, 19 ± 3, 21 ± 3, 32 ± 3